Isomers by computed energy, kcal/mol (gas phase, no zero-point energy; best shapes found; from a machine-learned potential, ±0.7 kcal/mol)

C[C@@H](O)[C@@]1(C)COC(=S)C1 < CC1OC(=S)OCC1(C)C < C[C@@H](O)[C@]1(C)C=C(S)OC1 < C[C@@H](O)[C@@](C)(C=O)CC=S < C[C@@H](O)[C@](C)(C=C=S)CO
0.0, 2.3, 13.6, 16.5, 24.9

C=CC(=C)SC(=C=NN)C=O < NN=C=C1SC2=CCOC1C2 < N/N=C/[C@@]12S[C@@]13C=CO[C@@H]2C3 < N/N=C/[C-]1C2CC3=C(CO2)[S+]31
0.0, 17.5, 19.5, 52.8

CO[C@@H]1C(=S)C=C(F)[C@]1(C)Cl < CO/C=C(/C)C(F)(Cl)C=C=S < C#CSC(OC)/C(C)=C(/F)Cl
0.0, 24.2, 42.1

O=C/C=C1\NCOC1=O < COC(=O)c1ccon1 < COC(=O)N=C=CC=O < O=C1OCN2OCC=C12 < COC(=O)C1=C=CON1 < C=[O+][C-](O)c1ccon1 < O=C1OCC2C=C1NO2
0.0, 26.2, 28.8, 54.2, 86.8, 90.5, 98.0